Lowest calculated barriers found (electronic energies, gas phase; products apart, ions in contact; closed-shell steps only; from a machine-learned potential)

# C=NCCC(Cl)CCC
→ C=NC/C=C/CCC.Cl: activation energy 55 ± 1 kcal/mol; ΔE 22 ± 1 kcal/mol
→ C=C(Cl)CCC.C=NC: activation energy 60 ± 1 kcal/mol; ΔE 26 ± 1 kcal/mol
→ C=CC(Cl)CCC.C=N: activation energy 68 ± 1 kcal/mol; ΔE 24 ± 1 kcal/mol

* * *

# CC1(C)C=C(Cl)CP1
→ CC1(C)[C@@H]2[C@H](Cl)CP21: activation energy 65 ± 2 kcal/mol; ΔE 10 ± 1 kcal/mol
→ C.Cc1cc(Cl)c[pH]1: activation energy 76 ± 1 kcal/mol; ΔE 14 ± 1 kcal/mol
→ CC1(C)C=C2C[PH+]21.[Cl-]: activation energy 78 ± 1 kcal/mol; ΔE 76 ± 1 kcal/mol
→ C[C@@]12C[C@@H]1[C@@H](Cl)CP2: activation energy 86 ± 2 kcal/mol; ΔE 5 ± 1 kcal/mol

* * *

# N[C@@H]1N[C@@H]1CO
→ N=CC(N)CO: activation energy 31 ± 1 kcal/mol; ΔE -14 ± 1 kcal/mol
→ N/C=[NH+]/[CH-]CO: activation energy 43 ± 1 kcal/mol; ΔE 24 ± 1 kcal/mol
→ N=C(CN)CO: activation energy 53 ± 1 kcal/mol; ΔE -16 ± 1 kcal/mol
→ N.OCC1C=N1: activation energy 62 ± 1 kcal/mol; ΔE 28 ± 1 kcal/mol
→ N/C=N/CCO: activation energy 70 ± 1 kcal/mol; ΔE -17 ± 1 kcal/mol
→ NC(N)/C=C/O: activation energy 74 ± 1 kcal/mol; ΔE -12 ± 1 kcal/mol
→ C=C1NC1N.O: activation energy 83 ± 1 kcal/mol; ΔE 22 ± 1 kcal/mol